Calculated relative energies of isomers, kJ/mol (gas phase, electronic energies; best shapes found; from a machine-learned potential)

NC1=NCC2=C(Cl)C1CO2  0
NC1=NC=C=C(Cl)C1CO  15 ± 3
N=C1NCC2=C(Cl)C1CO2  16 ± 3

---

CC(C)(CO)N=S  0
CC1(C)CON1S  120 ± 9
CC(C)(C[O-])N=[SH+]  217 ± 9